Calculated reactions, lowest barriers found (gas phase, no zero-point energy; products apart; from a machine-learned potential, ±0.6 kcal/mol)

CC(=S)OC(=O)CS
- CC1(S)OC(=O)CS1: barrier 29.5 kcal/mol, reaction energy -12.0 kcal/mol
- CC(=O)S.O=C=CS: barrier 36.6 kcal/mol, reaction energy +20.9 kcal/mol
- CC(=S)OC1(O)CS1: barrier 39.6 kcal/mol, reaction energy +21.1 kcal/mol
- C=C=S.O=C(O)CS: barrier 41.0 kcal/mol, reaction energy +19.7 kcal/mol
- CC(O)=S.O=C1CS1: barrier 43.1 kcal/mol, reaction energy +21.5 kcal/mol